[4+2] cycloaddition, calculated (electronic energies, gas phase; relative to separate molecules)

(barrier, reaction energy; kcal/mol)
Cl[C@@]12C=C[C@@H]1S2.O=CN=C=C=S → S=C=C1N=CO[C@@H]2[C@H]1[C@@H]1S[C@]21Cl: 12 ± 2, -68 ± 2
C=NC(C)=C=N.C[C@@]12C[C@H]1C2=S → CC1=NCS[C@@]2(C1=N)[C@@H]1C[C@]12C: 10 ± 1, -48 ± 1
CC1=NC/1=N\CF.CC1OC12C=C2 → C[C@@H]1O[C@@]12[C@H]1[C@@H]2[C@]2(C)N=C2N1CF: 20 ± 1, -29 ± 1
CC/C=N/C=O.N#C[C@@H]1S[C@@H]1F → CC[C@@H]1N=COC([C@@H]2S[C@@H]2F)=N1: 17 ± 1, -21 ± 1
C=C(N)C=O.CSCC#N → CSCC1=NCC(N)=CO1: 36 ± 1, -10 ± 1
C=C1CN=C1C.CC(=S)P(F)F → CC1=C2CSC(C)(P(F)F)N1C2: 23 ± 1, 17 ± 1
C=C(S)C=C=O.C=C([SiH3])C=O → O=CC1([SiH3])CC(=O)C=C(S)C1: 20 ± 1, -49 ± 1
C=C(N)C(=C)F.CCOC1=CP1 → CCO[C@@]12CC(F)=C(N)C[C@@H]1P2: 20 ± 1, -60 ± 1
C=C(S)C=C=O.C=C([SiH3])C=O → O=CC1([SiH3])CCC(S)=CC1=O: 15 ± 1, -52 ± 1
CC=C=S.OC1C=CC=N1 → C[C@@H]1C(=S)N2C=C[C@H]1[C@H]2O: 29 ± 1, -20 ± 1
C/C=C(\Cl)Br.O=NC1=C=[S+]N=C1[O-] → C[C@@H]1ON=C2C([O-])=N[S+]=C2[C@@]1(Cl)Br: -4 ± 2, -101 ± 2
C=CC(=C)OCl.CC(=O)B1CO1 → CC1(B2CO2)CC(OCl)=CCO1: 24 ± 1, -28 ± 1